Calculated relative energies of isomers, kcal/mol (electronic energies, gas phase; best shapes found; machine-learned potential, ±0.6 kcal/mol)

| isomer | energy |
|---|---|
| C=C[Si](C)(O)CO | 0.0 |
| C[C@@H]1OC[Si@@]1(C)O | 7.1 |
| CCOC[Si](C)=O | 23.8 |
| COC(C)[Si](C)=O | 24.6 |
| C=[Si](O)C(C)OC | 39.1 |

---

| isomer | energy |
|---|---|
| NC1CN=CN1 | 0.0 |
| N=CC/N=C\N | 9.9 |
| NC1C=N[CH-][NH2+]1 | 56.9 |
| C=N[CH-]/[NH+]=C/N | 57.3 |

---

| isomer | energy |
|---|---|
| C=C(CC)/C(N)=N/C | 0.0 |
| CCC1CN(C)C1=N | 6.7 |
| CCC1=C(N)N(C)C1 | 23.1 |
| CCC1=C([NH-])[NH+](C)C1 | 48.7 |

---

| isomer | energy |
|---|---|
| OCC1N=NCO1 | 0.0 |
| O/C=C\N=N/CO | 14.6 |
| OCC1[N-][NH+]=CO1 | 23.1 |

---

| isomer | energy |
|---|---|
| CCC1=C(Br)CCC1 | 0.0 |
| CCC(=C=CBr)CC | 30.2 |
| C#CC(Br)(CC)CC | 31.4 |
| CCC1(CC)C=C1Br | 51.6 |

---

| isomer | energy |
|---|---|
| C=C[C@H](OC[C@H](C)N)C(=O)O | 0.0 |
| C/C=C\[C@@H](O)OC[C@H](N)C=O | 17.6 |
| C=C[C@H](O)[C@@H](O)OCC(=C)N | 21.2 |
| C=C[C@@H]1OC[C@@H](N)CO[C@@H]1O | 22.0 |
| C=C/C=C(/O)OCC(N)CO | 23.2 |
| C=C[C@@H](C=O)OC[C@@H](N)CO | 27.9 |